Easiest reactions found, calculated (gas phase, no zero-point energy; reactants and products apart; closed-shell steps only)

N#CNN=C=O
- N#CON=C=N: activation energy 48.2 ± 0.4 kcal/mol; ΔE = +39.8 ± 0.4 kcal/mol
- O=C=NN1C=N1: activation energy 73.3 ± 0.4 kcal/mol; ΔE = +46.0 ± 0.4 kcal/mol

C=C[C@H](C)[C@@H](Cl)CO
- C=C/C(C)=C\CO.Cl: activation energy 50.5 ± 0.6 kcal/mol; ΔE = +16.5 ± 0.6 kcal/mol
- C[C@@H]1[C@@H](Cl)CO[C@@H]1C: activation energy 54.9 ± 0.6 kcal/mol; ΔE = -10.9 ± 0.6 kcal/mol
- C[C@@H]1[C@@H](Cl)CO[C@H]1C: activation energy 57.2 ± 0.6 kcal/mol; ΔE = -11.8 ± 0.6 kcal/mol
- C[C@H]1CCOC[C@@H]1Cl: activation energy 67.6 ± 0.6 kcal/mol; ΔE = -13.9 ± 0.6 kcal/mol
- C=CC(C)C(=C)Cl.O: activation energy 75.3 ± 0.6 kcal/mol; ΔE = +13.0 ± 0.6 kcal/mol
- C=CC(C)CCl.C=O: activation energy 98.3 ± 0.6 kcal/mol; ΔE = +21.3 ± 0.6 kcal/mol

CBC(=O)C(C)(C)PC(C)=N
- CBC(=O)C(C)(C)PN[C]C: activation energy 70.8 ± 0.8 kcal/mol; ΔE = +37.6 ± 0.8 kcal/mol
- CBC(=O)C(C)(C)P.CC#N: activation energy 86.4 ± 0.9 kcal/mol; ΔE = +6.2 ± 0.8 kcal/mol
- C.CBC(=O)C(C)(C)PC#N: activation energy 100.0 ± 0.8 kcal/mol; ΔE = 0.0 ± 0.8 kcal/mol

C=COPCC.CC(=N)/N=C\O
- CCPO[C@H]1C[C@@H](O)N=C(C)N1: activation energy 24.9 ± 0.8 kcal/mol; ΔE = -29.0 ± 0.8 kcal/mol
- CCPO[C@H]1C[C@H](O)N=C(C)N1: activation energy 29.5 ± 0.8 kcal/mol; ΔE = -32.3 ± 0.8 kcal/mol
- C=C(OPCC)C(O)/N=C(/C)N: activation energy 45.8 ± 0.8 kcal/mol; ΔE = -11.9 ± 0.8 kcal/mol

O=C(O)CC([SiH3])S
- OC1(O)CC([SiH3])S1: activation energy 46.1 ± 0.5 kcal/mol; ΔE = +22.2 ± 0.5 kcal/mol
- O[C@H]1C[C@@H](S)[SiH2]O1: activation energy 50.8 ± 0.5 kcal/mol; ΔE = -17.2 ± 0.5 kcal/mol
- O=C1CC(S)[SiH2]O1.[H][H]: activation energy 50.9 ± 0.5 kcal/mol; ΔE = -3.7 ± 0.5 kcal/mol
- C=C(O)O.[SiH3]C=S: activation energy 51.7 ± 0.5 kcal/mol; ΔE = +52.3 ± 0.5 kcal/mol
- O.O=C1CC([SiH3])S1: activation energy 54.6 ± 0.5 kcal/mol; ΔE = +20.4 ± 0.5 kcal/mol
- OC(O)=CC([SiH3])S: activation energy 75.3 ± 0.5 kcal/mol; ΔE = +25.8 ± 0.5 kcal/mol
- O=C(O)CC=S.[SiH4]: activation energy 77.8 ± 0.5 kcal/mol; ΔE = +31.0 ± 0.5 kcal/mol
- CC([SiH3])S.O=C=O: activation energy 79.4 ± 0.5 kcal/mol; ΔE = -4.4 ± 0.5 kcal/mol

C=N/C(C)=C\P.N#CC1(Br)C=C1
- CC1=NC[C@H]2[C@@H]([C@@H]1P)[C@]2(Br)C#N: activation energy 22.2 ± 0.9 kcal/mol; ΔE = -68.2 ± 0.9 kcal/mol
- CC1=NC[C@H]2[C@@H]([C@H]1P)[C@]2(Br)C#N: activation energy 22.8 ± 0.8 kcal/mol; ΔE = -69.6 ± 0.9 kcal/mol

CC(C)(C)C1CC1=O
- C=CC(C)(C)C.[C-]#[O+]: activation energy 35.0 ± 0.4 kcal/mol; ΔE = -17.2 ± 0.3 kcal/mol
- C=C(C)C.OC1=CC1: activation energy 72.8 ± 0.3 kcal/mol; ΔE = +47.2 ± 0.3 kcal/mol
- C=C(C=O)C(C)(C)C: activation energy 73.6 ± 0.4 kcal/mol; ΔE = -21.0 ± 0.3 kcal/mol
- CC(C)(C)C1C=C1O: activation energy 84.1 ± 0.3 kcal/mol; ΔE = +21.7 ± 0.3 kcal/mol
- CC(C)(C)C1=C(O)C1: activation energy 86.6 ± 0.3 kcal/mol; ΔE = +20.1 ± 0.3 kcal/mol

NC1OC=C1Cl.OCC1NC1=S
- N[C@H]1OC[C@]1(Cl)OC[C@@H]1NC1=S: activation energy 61.0 ± 0.8 kcal/mol; ΔE = -26.9 ± 0.8 kcal/mol

C[Si](C)(C)C1CC1=O
- C=C[Si](C)(C)C.[C-]#[O+]: activation energy 46.5 ± 2.1 kcal/mol; ΔE = -13.2 ± 0.6 kcal/mol
- C[Si](C)(C)OC1=CC1: activation energy 48.5 ± 0.6 kcal/mol; ΔE = +0.7 ± 0.6 kcal/mol
- CC(=C=O)[Si](C)(C)C: activation energy 50.1 ± 0.6 kcal/mol; ΔE = -24.6 ± 0.6 kcal/mol
- C[Si](C)(C)CC=C=O: activation energy 54.1 ± 0.6 kcal/mol; ΔE = -14.7 ± 0.6 kcal/mol
- C[Si](C)(C)C1=C(O)C1: activation energy 81.7 ± 0.6 kcal/mol; ΔE = +17.7 ± 0.6 kcal/mol

C[C@]1(C=S)[C@H](CN)N1O
- CC(=C\[S-])/[N+](O)=C\CN: activation energy 34.7 ± 0.6 kcal/mol; ΔE = +6.9 ± 0.6 kcal/mol

CCC/C(O)=C(\C)Cl
- C=C.C=C(O)C(C)Cl: activation energy 66.2 ± 0.6 kcal/mol; ΔE = +29.5 ± 0.6 kcal/mol
- CCCC(=O)C(C)Cl: activation energy 66.8 ± 0.6 kcal/mol; ΔE = -6.9 ± 0.6 kcal/mol
- C=C=C(O)CCC.Cl: activation energy 79.7 ± 0.6 kcal/mol; ΔE = +36.9 ± 0.6 kcal/mol
- CCC=C=C(C)Cl.O: activation energy 88.8 ± 0.6 kcal/mol; ΔE = +31.4 ± 0.6 kcal/mol
- CCC/C(C)=C(\O)Cl: activation energy 143.6 ± 0.6 kcal/mol; ΔE = +4.9 ± 0.6 kcal/mol

O=C1CC1c1ccccc1
- C=C1C=C2C=CC=CC2O1: activation energy 34.8 ± 0.5 kcal/mol; ΔE = +3.7 ± 0.4 kcal/mol
- C=Cc1ccccc1.[C-]#[O+]: activation energy 37.3 ± 0.4 kcal/mol; ΔE = -20.1 ± 0.4 kcal/mol
- O=C1C=C2C=CC(C=C2)C1: activation energy 69.0 ± 0.5 kcal/mol; ΔE = +38.2 ± 0.5 kcal/mol